Calculated reaction path (gas phase, no zero-point energy; from a machine-learned potential, ±3 kJ/mol)

N#CC(Cl)CCCC(=O)O → Cl.N#C/C=C/CCC(=O)O (loss of hydrogen chloride)

Reactant (Å):
C -0.78 0.23 -0.53
C 0.19 -0.89 -0.18
C 0.61 -1.70 -1.39
Cl -0.78 -2.54 -2.14
C -1.10 1.11 0.67
C 0.07 1.94 1.12
O 1.12 2.06 0.54
O -0.18 2.56 2.29
C 1.62 -2.70 -1.03
N 2.43 -3.46 -0.72
H -0.34 0.85 -1.31
H -1.70 -0.19 -0.92
H -0.25 -1.56 0.56
H 1.10 -0.47 0.26
H 1.02 -1.05 -2.16
H -1.91 1.80 0.44
H -1.45 0.51 1.52
H 0.60 3.09 2.49

Transition state (Å), 262 kJ/mol above it:
C -0.51 0.51 -0.69
C 0.36 -0.69 -0.41
C 0.64 -1.59 -1.45
Cl -1.29 -3.08 -0.64
C -1.00 1.17 0.59
C 0.12 1.84 1.35
O 1.27 1.85 1.02
O -0.33 2.44 2.47
C 1.71 -2.52 -1.35
N 2.64 -3.22 -1.30
H 0.05 1.24 -1.27
H -1.37 0.19 -1.27
H -0.42 -1.60 -0.04
H 1.12 -0.61 0.36
H 0.10 -1.56 -2.39
H -1.75 1.94 0.37
H -1.49 0.46 1.26
H 0.44 2.84 2.89

Product (Å), at 42 kJ/mol:
C -0.24 0.73 -0.89
C 0.82 -0.32 -0.75
C 0.83 -1.44 -1.47
Cl -2.29 -2.51 0.20
C -0.91 1.08 0.44
C 0.03 1.76 1.39
O 1.17 2.08 1.16
O -0.56 2.00 2.58
C 1.86 -2.42 -1.32
N 2.68 -3.24 -1.20
H 0.22 1.63 -1.30
H -1.00 0.39 -1.59
H -1.03 -2.75 0.17
H 1.61 -0.13 -0.04
H 0.07 -1.66 -2.20
H -1.75 1.75 0.28
H -1.31 0.19 0.93
H 0.10 2.45 3.13

Changing bonds at start, saddle and product (Å; atoms numbered as listed): C2–H13 1.09, 1.25, 3.19; C3–Cl4 1.79, 2.57, 3.69; Cl4–H13 2.92, 1.82, 1.28